Calculated reactions (gas phase, no zero-point energy; products apart; closed-shell steps only)

CN=C=NC(=S)[C:1]1([Cl:2])[CH2:3][O:4]1 → CN=C=NC(=S)[C:1]([CH2:3][Cl:2])=[O:4] (rearrangement): broken C1–Cl2, C3–O4; formed Cl2–C3; barrier 45.0 ± 0.7 kcal/mol, energy change -25.6 ± 0.7 kcal/mol

ClC1(C(N=[C:2]=N[CH3:1])=[S:3])CO1 → ClC1(/C(=N/[C:2]2=N[CH2:1]2)[SH:3])CO1 (rearrangement): broken C1–H4; formed C1–C2, S3–H4; barrier 48.2 ± 0.8 kcal/mol, energy change 25.2 ± 0.7 kcal/mol

CN=[C:1]=N[C:2](=S)[C:3]1(Cl)[CH2:4][O:5]1 → C/N=[C:1](\N=[C:2]=S)[CH2:4][C:3](Cl)=[O:5] (rearrangement): broken C2–C3, C4–O5; formed C1–C4; barrier 49.9 ± 0.8 kcal/mol, energy change -49.0 ± 0.7 kcal/mol

ClC1(C(N=C=[N:2][CH3:1])=[S:3])CO1 → ClC1(/C(=N/C#[N:2])[S:3][CH3:1])CO1 ([1,5] shift of a group): broken C1–N2; formed C1–S3; barrier 57.5 ± 0.7 kcal/mol, energy change -10.1 ± 0.7 kcal/mol

CN=C=NC(=S)[C:1]1(Cl)[CH2:2][O:3]1 → CN=C=NC(=S)[CH:1](Cl)[CH:2]=[O:3] (rearrangement): broken C1–O3, C2–H4; formed C1–H4; barrier 57.7 ± 2.1 kcal/mol, energy change -21.2 ± 0.7 kcal/mol

* * *

O=C1CCO[C:3]1(C=[CH2:4])[N:2]=C=[CH2:1] → O=C1CCO/[C:3]1=C/[CH2:4][CH2:1]C#[N:2] ([3,3] sigmatropic shift): broken N2–C3; formed C1–C4; barrier 14.1 ± 0.8 kcal/mol, energy change -33.9 ± 0.8 kcal/mol

O=C1CCO[C:3]1(C=[CH2:4])[N:2]=C=[CH2:1] → O=C1CCO/[C:3]1=C\[CH2:4][CH2:1]C#[N:2] ([3,3] sigmatropic shift): broken N2–C3; formed C1–C4; barrier 15.3 ± 0.8 kcal/mol, energy change -35.9 ± 0.8 kcal/mol

C=[CH:4][C:3]1([N:2]=C=[CH2:1])OCCC1=O → C([CH3:1])#[N:2].C=[C:4]=[C:3]1OCCC1=O (fragmentation): broken N2–C3, C4–H5; formed C1–H5; barrier 36.1 ± 0.8 kcal/mol, energy change 4.3 ± 0.8 kcal/mol

C=C[C:2]1(N=[C:1]=C)C(=O)C[CH2:4][O:3]1 → C=C/[C:2](=N/[CH:1]=C)C(=O)C[CH:4]=[O:3] (rearrangement): broken C2–O3, C4–H5; formed C1–H5; barrier 44.5 ± 0.8 kcal/mol, energy change -4.8 ± 0.8 kcal/mol

C=C=NC1(C=C)C(=O)[CH2:2]C[O:1]1 → C=C=NC1(C=C)C([O-])=[CH:2]C[OH+:1]1 (hydrogen shift): broken C2–H3; formed O1–H3; barrier 72.7 ± 0.8 kcal/mol, energy change 56.5 ± 0.8 kcal/mol

* * *

O=C1C[NH:1][C:2]1(Cl)[Cl:3] → O=C1C[N:1]=[C:2]1Cl.[ClH:3] (loss of hydrogen chloride): broken N1–H4, C2–Cl3; formed Cl3–H4; barrier 32.5 ± 0.5 kcal/mol, energy change 11.2 ± 0.5 kcal/mol

O=[C:1]1[CH2:2]N[C:3]1(Cl)[Cl:4] → [O-]/[C:1](=[C:3](\Cl)[NH+]=[CH2:2])[Cl:4] (rearrangement): broken C1–C2, C3–Cl4; formed C1–Cl4; barrier 40.1 ± 0.5 kcal/mol, energy change 1.0 ± 0.5 kcal/mol

O=[C:1]1[CH2:2][NH:3][C:4]1(Cl)Cl → O=[C:1]=[C:4](Cl)Cl.[CH2:2]=[NH:3] (retro-[2+2] cycloaddition): broken C1–C2, N3–C4; barrier 57.8 ± 0.5 kcal/mol, energy change 34.0 ± 0.5 kcal/mol

Cl[C:4]1(Cl)[C:2](=[O:1])C[NH:3]1 → Cl[C:4]1(Cl)[O:1][C:2]12C[NH:3]2 (rearrangement): broken N3–C4; formed O1–C4, C2–N3; barrier 75.6 ± 2.1 kcal/mol, energy change 36.0 ± 0.5 kcal/mol

ClC1(Cl)[C:2](=[O:1])C[NH:3]1 → ClC1(Cl)[C:2]2([OH:1])C[N:3]12 (rearrangement): broken N3–H4; formed O1–H4, C2–N3; barrier 78.4 ± 0.5 kcal/mol, energy change 29.0 ± 0.5 kcal/mol

* * *

CC1CC(C)(C)C(=[S:2])[CH2:1]1 → CC1CC(C)(C)C([SH:2])=[CH:1]1 ([1,3] hydrogen shift): broken C1–H3; formed S2–H3; barrier 61.1 ± 0.7 kcal/mol, energy change 3.5 ± 0.6 kcal/mol

CC1(C)C[CH:1](C)[CH2:2][C:3]1=S → CC(C)(C[C:1](C)=[CH2:2])[CH:3]=S (rearrangement): broken C1–H4, C2–C3; formed C3–H4; barrier 66.9 ± 0.7 kcal/mol, energy change 23.3 ± 0.6 kcal/mol

CC1C[C:1](=S)[C:2](C)([CH3:3])C1 → CC(C[CH:1]=S)C[C:2](C)=[CH2:3] (rearrangement): broken C1–C2, C3–H4; formed C1–H4; barrier 68.0 ± 0.7 kcal/mol, energy change 23.6 ± 0.6 kcal/mol

CC1C[C:1](=S)[C:2](C)(C)[CH2:3]1 → CC(C[CH:1]=S)[CH:3]=[C:2](C)C (rearrangement): broken C1–C2, C3–H4; formed C1–H4; barrier 71.0 ± 0.6 kcal/mol, energy change 22.1 ± 0.6 kcal/mol

CC1(C)C[CH:2]([CH3:1])[CH2:3][C:4]1=S → CC(C)(C[CH:2]=[CH2:3])[C:4](=S)[CH3:1] (rearrangement): broken C1–C2, C3–C4; formed C1–C4; barrier 90.9 ± 0.7 kcal/mol, energy change 21.7 ± 0.6 kcal/mol